Calculated relative energies of isomers, kcal/mol (gas phase, no zero-point energy; best shapes found; ±0.3 kcal/mol)

N=NC(O)C(N)(S)S  0.0
N=N[C@@H](O)[C@]([NH3+])([S-])S  14.1
N[C@@]([S-])(S)[C@@H](O)N=[NH2+]  20.6

---

C=C(C)C1=CC1=C  0.0
C=C(C)C1=C2CC21  20.4
CC(C)=C1C2=CC21  28.1
CC(C)=C1C2=C1C2  51.3